Calculated start, saddle point and product (gas phase, no zero-point energy; ±1.9 kJ/mol)

C=C(CC)C(C)(O)ON → CC/C(C)=C(\C)O.N=O

Start (Å)
C 0.222 -1.910 -0.788
C 0.095 -0.602 -0.564
C -0.886 0.233 -1.349
C -2.049 0.798 -0.533
C 0.928 0.093 0.498
C 1.546 1.389 0.011
O 1.920 -0.803 0.935
O 0.128 0.495 1.613
N -0.525 -0.589 2.268
H 0.931 -2.512 -0.241
H -0.381 -2.395 -1.544
H -0.357 1.054 -1.836
H -1.281 -0.395 -2.148
H -2.625 -0.006 -0.074
H -1.705 1.456 0.260
H -2.723 1.358 -1.181
H 2.148 1.200 -0.875
H 0.778 2.122 -0.221
H 2.179 1.801 0.797
H 2.474 -0.319 1.555
H 0.202 -1.282 2.434
H -1.139 -1.006 1.571

Saddle point (Å), 183 kJ/mol above the start
C -0.262 -1.820 -0.159
C 0.140 -0.522 -0.564
C -0.777 0.305 -1.428
C -2.026 0.802 -0.698
C 1.183 0.053 0.145
C 1.645 1.464 0.009
O 2.048 -0.806 0.758
O -0.085 0.336 1.727
N -0.525 -0.791 2.154
H 0.514 -2.531 0.100
H -1.102 -2.257 -0.688
H -0.235 1.151 -1.850
H -1.078 -0.312 -2.275
H -2.576 -0.033 -0.264
H -1.759 1.470 0.117
H -2.688 1.324 -1.388
H 2.394 1.555 -0.777
H 0.812 2.125 -0.212
H 2.085 1.793 0.950
H 2.611 -0.297 1.345
H 0.280 -1.314 2.552
H -0.717 -1.521 1.034

Product (Å), 98 kJ/mol from the start
C -0.298 -1.973 -0.218
C 0.048 -0.545 -0.532
C -0.941 0.198 -1.387
C -2.197 0.608 -0.618
C 1.158 0.022 -0.042
C 1.623 1.430 -0.215
O 1.995 -0.747 0.751
O 0.790 0.880 3.071
N -0.079 0.063 2.852
H 0.504 -2.482 0.309
H -0.506 -2.524 -1.138
H -0.489 1.080 -1.838
H -1.229 -0.451 -2.219
H -2.678 -0.256 -0.161
H -1.948 1.308 0.179
H -2.921 1.083 -1.278
H 2.587 1.454 -0.728
H 0.918 2.031 -0.780
H 1.752 1.897 0.764
H 2.650 -0.170 1.149
H 0.344 -0.702 2.275
H -1.202 -2.029 0.393

Changing bonds at start, saddle and product (Å; atoms numbered as listed): C5-O8 1.43, 2.05, 3.25; N9-H22 1.02, 1.35, 3.42; C1-H22 2.87, 1.31, 1.09


C=COC(=O)C(CC)C1CC1 → CC=O.CCC(=C=O)C1CC1 (loss of acetaldehyde)

Start (Å)
C -1.306 0.854 -2.739
C -0.631 1.855 -2.182
O -0.714 2.219 -0.864
C -0.844 1.260 0.124
O -1.609 1.459 1.019
C 0.154 0.123 0.079
C 1.487 0.632 0.665
C 1.420 1.037 2.131
C -0.386 -1.081 0.803
C 0.259 -2.412 0.556
C -1.124 -2.133 0.026
H -1.192 0.664 -3.794
H -1.978 0.233 -2.165
H 0.014 2.519 -2.739
H 0.339 -0.146 -0.960
H 2.212 -0.173 0.539
H 1.836 1.473 0.063
H 2.393 1.393 2.466
H 1.137 0.196 2.760
H 0.695 1.835 2.295
H -0.747 -0.891 1.802
H 0.358 -3.094 1.386
H 1.066 -2.450 -0.163
H -1.223 -1.990 -1.040
H -1.960 -2.622 0.501

Saddle point (Å), 245 kJ/mol above the start
C -1.470 0.589 -2.120
C -1.849 1.828 -1.582
O -2.110 1.986 -0.362
C -0.322 1.600 0.787
O -0.309 2.544 1.445
C 0.052 0.418 0.177
C 1.571 0.296 0.022
C 2.372 0.504 1.303
C -0.747 -0.774 0.661
C -0.096 -1.963 1.311
C -0.662 -2.076 -0.080
H -1.185 0.549 -3.162
H -1.929 -0.304 -1.712
H -1.721 2.725 -2.204
H -0.436 0.546 -1.085
H 1.764 -0.695 -0.394
H 1.904 1.007 -0.738
H 3.433 0.338 1.123
H 2.048 -0.176 2.089
H 2.253 1.520 1.675
H -1.732 -0.511 1.020
H -0.623 -2.443 2.122
H 0.979 -1.973 1.401
H 0.044 -2.140 -0.896
H -1.573 -2.637 -0.225

Product (Å), 72 kJ/mol from the start
C -1.835 0.191 -2.591
C -2.340 1.156 -1.564
O -3.066 0.852 -0.648
C 0.003 1.905 0.499
O -0.354 3.016 0.427
C 0.425 0.661 0.564
C 1.890 0.384 0.297
C 2.754 0.431 1.555
C -0.537 -0.413 0.949
C -0.060 -1.710 1.541
C -0.626 -1.684 0.146
H -2.123 0.531 -3.587
H -2.225 -0.803 -2.404
H -1.997 2.200 -1.674
H -0.744 0.178 -2.555
H 1.970 -0.599 -0.175
H 2.273 1.099 -0.430
H 3.787 0.173 1.326
H 2.388 -0.259 2.313
H 2.738 1.431 1.986
H -1.483 -0.049 1.322
H -0.655 -2.149 2.327
H 1.003 -1.869 1.636
H 0.073 -1.811 -0.669
H -1.607 -2.099 -0.023

Changing bonds at start, saddle and product (Å; atoms numbered as listed): O3-C4 1.38, 2.16, 3.44; C6-H15 1.09, 1.36, 3.37; C1-H15 2.62, 1.46, 1.09


NC1=CC(Cl)N1 → N=C(N)/C=C/Cl (ring opening)

Start (Å)
N 1.028 -0.982 -1.321
C 0.277 -0.384 -0.344
C -0.773 -0.651 0.457
C -0.779 0.794 0.851
Cl -0.581 1.175 2.580
N 0.470 0.972 0.051
H 2.001 -0.721 -1.298
H 0.898 -1.976 -1.397
H -1.325 -1.516 0.771
H -1.598 1.413 0.494
H 0.383 1.653 -0.699

Saddle point (Å), 98 kJ/mol above the start
N 0.778 -0.927 -1.443
C 0.346 -0.260 -0.323
C -0.595 -0.597 0.632
C -0.899 0.711 1.076
Cl -1.115 1.047 2.764
N 0.725 1.009 -0.030
H 1.751 -0.817 -1.667
H 0.450 -1.872 -1.541
H -0.878 -1.535 1.078
H -1.417 1.442 0.477
H 0.857 1.575 -0.878

Product (Å), -83 kJ/mol from the start
N 0.643 -1.087 -1.273
C 0.309 0.034 -0.533
C -0.561 -0.264 0.624
C -0.903 0.691 1.485
Cl -1.913 0.391 2.841
N 0.637 1.240 -0.801
H 1.403 -0.982 -1.923
H 0.635 -1.969 -0.793
H -0.918 -1.276 0.758
H -0.570 1.711 1.378
H 1.241 1.287 -1.618

Bond lengths, start to saddle to product (Å; atoms in order): C4-N6 1.49, 1.99, 2.81